Easiest calculated reactions found for O/C=C\CCl, by partner (gas phase, no zero-point energy; relative to separate molecules; from a machine-learned potential, ±0.6 kcal/mol)

barrier and reaction energy in kcal/mol
1-methoxybutadiene → CO[C@H]1C=CC[C@@H](CCl)[C@H]1O   29.4   -39.7
hydroxyborane → OBC(CO)CCl   15.1   -31.6
methylborane → CBC(CO)CCl   -4.1   -30.3
ozone → O[C@H]1OOO[C@H]1CCl   2.3   -58.6
hydrogen bromide → OC(Br)CCCl   20.3   -20.9
ethanol → CCOC(O)CCCl   50.7   -22.6
cyclopentadiene → OC(/C=C\Cl)C1CC=CC1   35.5   -16.5